Calculated relative energies of isomers, kJ/mol (electronic energies, gas phase; best shapes found; machine-learned potential)

isomer,energy
CNC1CC(=N)C=N1,0
CN/C(C)=N/C=C=N,71 ± 2
C=C(/N=C\C=N)NC,71 ± 2
C/N=C(\C)NC=C=N,91 ± 2
CNC1(C)N=CC1=N,97 ± 2
CN/C(C)=N/C1C=N1,129 ± 2

---

isomer,energy
C=C(C)OC/C(C)=N\C,0
C=NC(C)(CO)C(=C)C,2 ± 3
C=NC1(C)COC1(C)C,11 ± 3

---

isomer,energy
C=CC1=CCCCO1,0
C=CCCC(=O)C=C,23 ± 1
C=C/C=C/CCC=O,27 ± 1
C/C=C1\OC[C@@H]2C[C@H]12,41 ± 1
C=CC/C=C(\O)C=C,53 ± 1
C=C=C=CCCCO,170 ± 1
C=C[C-]1CCCC=[O+]1,178 ± 8

---

isomer,energy
CN1CC=NC(=C=O)P1,0
CN1CC2N=C(C=O)P21,60 ± 3
CN1CC(N=C=C=O)P1,194 ± 3
C[N+]1=PC(NC#C[O-])C1,226 ± 9

---

isomer,energy
NCc1ccncn1,0
N/C=C1\C=CN=CN1,75 ± 2
C1=CC2(CN2)NC=N1,144 ± 2
C1=NC=NC2(C1)CN2,162 ± 2
C1=NCC2NCC2=N1,189 ± 2

---

isomer,energy
BC(=N)/C=C(\C)CC,0
BC(N)=C=C(C)CC,34 ± 2
BC1=[C-]C(C)(CC)[NH2+]1,249 ± 2

---

isomer,energy
O=C1CC[C@@]12SN(O)C[C@@H]2F,0
O=C1C[C@@H]2SN(O)C[C@@H](F)[C@@H]12,31 ± 3
O=C1CC[C@@]12ON(S)C[C@@H]2F,41 ± 3
O=C1CC=C1C(F)CN(O)S,75 ± 3

---

isomer,energy
C=C(N)[C@@](Br)(C=O)[C@@H](O)C=O,0
CC(=N)[C@@]1(Br)[C@@H]2OO[C@@H]2[C@@H]1O,338 ± 3
C=C(N)[C@@]1(Br)[C@@H]2OO[C@@H]2[C@@H]1O,354 ± 3

---

isomer,energy
C[C@@H]1CC[C@](C)(O)[C@@H]1C,0
C=C(C)C(C)C(C)(C)O,59 ± 2
C=C(C)C(C)(C)C(C)O,66 ± 2

---

isomer,energy
N#CC1=NCCC1=O,0
N#CC1=C(O)CC=N1,14 ± 2
N#CC1=NCC=C1O,23 ± 2
N#CC1=C([O-])CC=[NH+]1,58 ± 2
N=C=C1N=CCC1=O,74 ± 2
C/C=N\C(=C=O)C#N,98 ± 2
N#C/C=N/CC=C=O,103 ± 2
C=C/N=C(/C#N)C=O,111 ± 2